Isomers by computed energy, kcal/mol (gas phase, no zero-point energy; best shapes found; ±0.6 kcal/mol)

C=C/C=C(\C=C)C(C)=S  0.0
C=C1C=C(C(C)=S)C1C  4.2
C=C=C/C(=C\C)C(C)=S  12.7
C#C/C=C(\CC)C(C)=S  13.6
C=C=C/C(C=C)=C(\C)S  16.8

---

CC[C@@H]1C[C@H](CN)SN1  0.0
C/C=C/CC(CN)SN  13.9
CC[C@@H]1C[C@@H](SN)[C@@H]1N  16.0
C/C=C/C[C-](C[NH3+])SN  59.5